Computed reactions, easiest found (electronic energies, gas phase; reactants and products apart)

CO.FC(F)(F)C1CO1

| product | barrier (kcal/mol) | reaction energy (kcal/mol) | kind |
|---|---|---|---|
| COCC(O)C(F)(F)F | 44.3 ± 0.7 | -31.0 ± 0.6 |  |
| COC(CO)C(F)(F)F | 54.0 ± 0.6 | -30.4 ± 0.6 |  |
| CC(OCO)C(F)(F)F | 70.4 ± 2.1 | -39.9 ± 0.6 |  |

CO.NC(=O)C1CO1

| product | barrier (kcal/mol) | reaction energy (kcal/mol) | kind |
|---|---|---|---|
| CO[C@@](N)(O)[C@H]1CO1 | 40.1 ± 0.6 | 1.3 ± 0.6 | addition |

CO.OB(O)C1CO1

| product | barrier (kcal/mol) | reaction energy (kcal/mol) | kind |
|---|---|---|---|
| COB(O)C1CO1.O | 21.4 ± 0.6 | 1.5 ± 0.6 |  |
| COCC(O)B(O)O | 48.1 ± 0.6 | -29.6 ± 0.6 |  |

CO.O=[N+]([O-])C1CO1

| product | barrier (kcal/mol) | reaction energy (kcal/mol) | kind |
|---|---|---|---|
| CO[N+]([O-])(O)C1CO1 | 48.2 ± 0.6 | 28.7 ± 0.6 | addition |